Calculated start, saddle point and product (gas phase, no zero-point energy; ±1.2 kcal/mol)

O=C=CCC1CO1 → O=C1O[C@H]2C[C@@H]1C2

Reactant (Å):
C 0.84 -0.18 -1.25
C 0.81 0.81 -0.12
C -0.22 -0.58 -1.92
O -1.11 -0.98 -2.55
C -0.25 0.53 0.91
C -0.72 -0.82 1.22
O -1.50 0.07 0.40
H 1.77 -0.58 -1.62
H 1.78 0.80 0.38
H 0.67 1.83 -0.48
H -0.35 1.28 1.69
H -0.30 -1.66 0.69
H -1.15 -1.02 2.20

Transition state (Å), 50 kcal/mol above it:
C 0.67 -0.17 -1.18
C 0.93 0.77 -0.06
C -0.67 -0.44 -1.38
O -1.42 -0.91 -2.17
C -0.30 0.54 0.79
C -0.36 -0.85 1.22
O -1.40 0.17 -0.09
H 1.40 -0.48 -1.91
H 1.81 0.51 0.54
H 1.04 1.81 -0.37
H -0.61 1.31 1.48
H 0.40 -1.56 0.91
H -1.22 -1.18 1.78

Product (Å), at -29 kcal/mol:
C 0.41 -0.54 -0.71
C 0.86 0.83 -0.10
C -0.97 -0.14 -1.17
O -1.58 -0.34 -2.17
C -0.33 0.53 0.82
C 0.07 -0.95 0.75
O -1.46 0.59 -0.11
H 1.00 -1.13 -1.40
H 1.82 0.75 0.41
H 0.80 1.71 -0.73
H -0.58 1.07 1.72
H 0.96 -1.19 1.33
H -0.72 -1.69 0.91

Bond lengths, start to saddle to product (Å; atoms in order): C6–O7 1.44, 1.96, 2.33; C1–C6 3.00, 2.70, 1.56; C3–O7 2.73, 1.61, 1.37